Calculated barriers (electronic energies, gas phase; relative to separate molecules; closed-shell steps only)

reactant: COC[C@H]1CNC[C@H]1F
product: C=C(COC)C(F)CN
barrier: 70 ± 1 kcal/mol

reactant: COC[C@H]1CNC[C@H]1F
product: COCC1C[NH2+]C[C-]1F
barrier: 84 ± 1 kcal/mol

reactant: COC[C@H]1CNC[C@H]1F
product: C.O=C[C@@H]1CNC[C@H]1F
barrier: 96 ± 1 kcal/mol

reactant: COC[C@H]1CNC[C@H]1F
product: CO[C@H]1CCNC[C@H]1F
barrier: 105 ± 1 kcal/mol

reactant: COC[C@H]1CNC[C@H]1F
product: C=NCC(F)CCOC
barrier: 108 ± 1 kcal/mol

reactant: C#CN(C)[C@H]1S[C@@H]1C
product: C[C@@H]1C=C=[N+](C)[C@H]1[S-]
barrier: 54 ± 2 kcal/mol

reactant: C#CN(C)[C@H]1S[C@@H]1C
product: CN1[C]C[C@]2(C)S[C@H]12
barrier: 59 ± 1 kcal/mol

reactant: C#CN(C)[C@H]1S[C@@H]1C
product: C#CN(C)C(S)C=C
barrier: 63 ± 1 kcal/mol

reactant: C#CN(C)[C@H]1S[C@@H]1C
product: C#CN(C)/C(S)=C/C
barrier: 63 ± 2 kcal/mol

reactant: C#CN(C)[C@H]1S[C@@H]1C
product: C=C=NC.CC1=CS1
barrier: 67 ± 1 kcal/mol

reactant: C#CN(C)[C@H]1S[C@@H]1C
product: C#CN(C)C(C)C=S
barrier: 68 ± 2 kcal/mol

reactant: C[C@]1(O)C[C@@H]2C=C2C(=C=O)O1
product: CC(=O)CC1C=C1C(O)=C=O
barrier: 36 ± 1 kcal/mol

reactant: C[C@]1(O)C[C@@H]2C=C2C(=C=O)O1
product: CC(=O)CC1C=C1C(=O)C=O
barrier: 36 ± 1 kcal/mol

reactant: C[C@]1(O)C[C@@H]2C=C2C(=C=O)O1
product: C=C(O)CC1C=C1C(=O)C=O
barrier: 49 ± 1 kcal/mol

reactant: C[C@]1(O)C[C@@H]2C=C2C(=C=O)O1
product: O=C1C[C@]2(O)C[C@@H]3CC3=C1O2
barrier: 51 ± 2 kcal/mol

reactant: C[C@]1(O)C[C@@H]2C=C2C(=C=O)O1
product: C/C(O)=C/C1C=C1C(=O)C=O
barrier: 66 ± 1 kcal/mol

reactant: CN(N)CC=C=C=S
product: C=CC=C=S.C=NN
barrier: 41 ± 2 kcal/mol

reactant: CN(N)CC=C=C=S
product: CN([NH3+])/C=C\C#C[S-]
barrier: 52 ± 1 kcal/mol

reactant: CN(N)CC=C=C=S
product: C/N=C/C=C=C=S.N
barrier: 53 ± 1 kcal/mol

reactant: CN(N)CC=C=C=S
product: CN1CCC#CSN1
barrier: 61 ± 1 kcal/mol

reactant: CN(N)CC=C=C=S
product: C=NCC=C=C=S.N
barrier: 69 ± 2 kcal/mol

reactant: CC1CN(N)S1
product: CC([S-])CN=[NH2+]
barrier: 27 ± 2 kcal/mol

reactant: CC1CN(N)S1
product: C=NN.CC=S
barrier: 34 ± 2 kcal/mol

reactant: C[C@](O)(C=O)S[C@@H](N)O
product: CC(=O)C=O.[NH3+]C(O)[S-]
barrier: 17 ± 1 kcal/mol

reactant: C[C@](O)(C=O)S[C@@H](N)O
product: CC(=O)[C@@H](O)S[C@@H](N)O
barrier: 30 ± 1 kcal/mol

reactant: C[C@](O)(C=O)S[C@@H](N)O
product: CC(O)(C=O)SC=N.O
barrier: 58 ± 1 kcal/mol

reactant: CN[C@H]1NS[C@]1(C)N
product: CNC(N[S-])C(C)=[NH2+]
barrier: 36 ± 1 kcal/mol

reactant: CN[C@H]1NS[C@]1(C)N
product: C/[NH+]=C/C(C)(N)N[S-]
barrier: 39 ± 2 kcal/mol

reactant: CN[C@H]1NS[C@]1(C)N
product: CN/C=C(/C)N.N=S
barrier: 42 ± 1 kcal/mol

reactant: CN[C@H]1NS[C@]1(C)N
product: C=C(N)C(NC)NS
barrier: 77 ± 1 kcal/mol

reactant: CN[C@H]1NS[C@]1(C)N
product: C/N=C/NSC(C)N
barrier: 87 ± 1 kcal/mol

reactant: C1=CC12CO2.CSSC(C)Cl
product: CSS[C@H]1[C@@H]([C@@H](C)Cl)[C@@]12CO2
barrier: 56 ± 1 kcal/mol

reactant: BC1=NCSC1.CS/C=C1\CO1
product: CS[C@H](BC1=NCSC1)[C@@H]1CO1
barrier: -10 ± 1 kcal/mol

reactant: C=C(CO)CBr
product: OCC1(Br)CC1
barrier: 61 ± 2 kcal/mol

reactant: C=C(CO)CBr
product: CC(C=O)CBr
barrier: 70 ± 1 kcal/mol

reactant: C=C(CO)CBr
product: CC1(CBr)CO1
barrier: 71 ± 1 kcal/mol

reactant: C=C(CO)CBr
product: C/C(=C/O)CBr
barrier: 73 ± 1 kcal/mol

reactant: C=C(CO)CBr
product: C/C(=C/Br)CO
barrier: 78 ± 1 kcal/mol

reactant: C=C(CO)CBr
product: OC1(CBr)CC1
barrier: 83 ± 2 kcal/mol

reactant: C=C(CO)CBr
product: C=C(C=O)CBr.[H][H]
barrier: 92 ± 1 kcal/mol

reactant: C=C(CO)CBr
product: C=CCBr.C=O
barrier: 94 ± 1 kcal/mol

reactant: F[SiH2]C1OCCC[SiH2]1
product: F[SiH2]C[SiH]1CCCO1
barrier: 58 ± 1 kcal/mol

reactant: F[SiH2]C1OCCC[SiH2]1
product: F[SiH]1C[SiH2]CCCO1
barrier: 60 ± 1 kcal/mol

reactant: F[SiH2]C1OCCC[SiH2]1
product: F[SiH2]C1[OH+]CCC[SiH-]1
barrier: 71 ± 1 kcal/mol

reactant: F[SiH2]C1OCCC[SiH2]1
product: C=CC[SiH2]C(O)[SiH2]F
barrier: 76 ± 1 kcal/mol

reactant: F[SiH2]C1OCCC[SiH2]1
product: F[SiH]1COCCC[SiH2]1
barrier: 85 ± 1 kcal/mol

reactant: CN1[C@H]2CO[C@]21C
product: C=CN(C)C(C)=O
barrier: 34 ± 1 kcal/mol

reactant: CN1[C@H]2CO[C@]21C
product: C/N=C(\C)CC=O
barrier: 54 ± 1 kcal/mol

reactant: CN1[C@H]2CO[C@]21C
product: C/N=C(\C)C1CO1
barrier: 57 ± 1 kcal/mol

reactant: CN1[C@H]2CO[C@]21C
product: C=N[C@H]1CO[C@H]1C
barrier: 72 ± 1 kcal/mol

reactant: CN1[C@H]2CO[C@]21C
product: COCC1N=C1C
barrier: 86 ± 1 kcal/mol